Computed activation energies (electronic energies, gas phase; relative to separate molecules; closed-shell steps only; from a machine-learned potential)

CCC(C)=C=C=C(Cl)CN
1. C=N.CC/C(C)=C/C#CCl; Ea = 54.0 ± 0.7 kcal/mol
2. C=N.CCC(C)=C=C=CCl; Ea = 81.0 ± 0.8 kcal/mol

CC1[SiH2]CC=CN1C(=O)F
1. C=C[SiH2]C/C=C\N=C(\O)F; Ea = 62.9 ± 0.7 kcal/mol
2. C=C[SiH2]C/C=C\NC(=O)F; Ea = 72.1 ± 0.7 kcal/mol
3. C[C@H]1N2C=CC[Si@@H]1O[C@H]2F; Ea = 75.4 ± 0.7 kcal/mol
4. CC1N=CC=C[SiH2]1.O=CF; Ea = 77.9 ± 0.7 kcal/mol
5. CC[SiH2]/C=C\C=N\C(=O)F; Ea = 85.9 ± 2.1 kcal/mol

CC(C)(N)/C(F)=C/Cl
1. C=C(C)/C(F)=C/Cl.N; Ea = 72.2 ± 0.6 kcal/mol
2. CC1(C)NC1(F)CCl; Ea = 75.6 ± 0.6 kcal/mol
3. C=C(C)N.F/C=C\Cl; Ea = 80.0 ± 0.6 kcal/mol

C=C1CC12NO2.CC#Cn1os[nH]c(=O)o1
1. C=C1C[C@]12ON2[C@@]1(O)NSON(C#CC)O1; Ea = 29.7 ± 1.1 kcal/mol

C=COC(C)C(C)=O
1. C=CC(C)=O.CC=O; Ea = 45.9 ± 0.4 kcal/mol
2. C/C=C(\C)OCC=O; Ea = 48.0 ± 0.3 kcal/mol
3. C=C1O[C@H](C)O[C@@H]1C; Ea = 57.6 ± 0.3 kcal/mol
4. C/C=C(\C)O.C=C=O; Ea = 67.9 ± 0.3 kcal/mol
5. C=C1OCCOC1C; Ea = 69.1 ± 0.3 kcal/mol
6. CC1=C(C)OC(C)O1; Ea = 70.3 ± 0.3 kcal/mol

COC1(OC)CNN1
1. C=N.COC(=N)OC; Ea = 51.8 ± 2.1 kcal/mol
2. CO.COC1=CNN1; Ea = 66.0 ± 0.6 kcal/mol

N=C(CBr)C1=CC1
1. BrCC1=C2CC2N1; Ea = 61.2 ± 0.5 kcal/mol
2. NC(CBr)=C1C=C1; Ea = 62.5 ± 0.5 kcal/mol
3. CBr.N=C=C1C=C1; Ea = 91.2 ± 2.1 kcal/mol
4. CBr.N#CC1=CC1; Ea = 103.2 ± 0.5 kcal/mol

C[C@]1(O)OC[C@H]1O
1. CC(=O)C(O)CO; Ea = 37.5 ± 0.3 kcal/mol
2. C=CO.CC(=O)O; Ea = 55.7 ± 0.3 kcal/mol
3. C/C(O)=C/O.C=O; Ea = 58.0 ± 0.3 kcal/mol
4. COC(C)(O)C=O; Ea = 86.7 ± 0.3 kcal/mol